Lowest calculated barriers found (gas phase, electronic energies; relative to separate molecules; products apart, ions in contact; closed-shell steps only; machine-learned potential)

{"reactant": "CC1(O)NN1F", "reactions_kcal_mol": [{"product": "CC(=O)N=N.F", "barrier": 13.2, "reaction_energy": -40.6, "error": 0.5, "type": "loss of hydrogen fluoride"}, {"product": "C/C(O)=[NH+]\\[N-]F", "barrier": 27.4, "reaction_energy": 15.7, "error": 0.4, "type": "ring opening"}, {"product": "CC(O)(F)N=N", "barrier": 28.8, "reaction_energy": -52.6, "error": 0.4}, {"product": "CC1(O)N=N1.F", "barrier": 34.3, "reaction_energy": -29.8, "error": 0.4, "type": "loss of hydrogen fluoride"}, {"product": "CC(=O)N(N)F", "barrier": 49.4, "reaction_energy": -19.7, "error": 0.4}, {"product": "CC(=O)NNF", "barrier": 49.7, "reaction_energy": -26.4, "error": 0.4}, {"product": "CC1(O)N=[NH+]1.[F-]", "barrier": 55.6, "reaction_energy": 20.2, "error": 0.4, "type": "loss of fluoride"}]}
{"reactant": "CC1(C#N)CP1.CN1C2=C(S)C21", "reactions_kcal_mol": [{"product": "CN1C=C(S)[C@@H]1P1C[C@]1(C)C#N", "barrier": 1.4, "reaction_energy": -78.6, "error": 0.9}, {"product": "CN1C2=C(SC(=N)[C@@]3(C)CP3)[C@@H]21", "barrier": 38.3, "reaction_energy": -9.6, "error": 0.9, "type": "addition"}]}
{"reactant": "C=C(CCl)CCCBr", "reactions_kcal_mol": [{"product": "C=C(C)CCl.C=CBr", "barrier": 56.8, "reaction_energy": 26.2, "error": 0.6}, {"product": "Br.C=CCC(=C)CCl", "barrier": 58.8, "reaction_energy": 21.0, "error": 0.6, "type": "loss of hydrogen bromide"}, {"product": "C=C(CCl)CC(C)Br", "barrier": 67.2, "reaction_energy": -1.4, "error": 0.6}, {"product": "C/C(=C/Cl)CCCBr", "barrier": 77.2, "reaction_energy": -1.8, "error": 0.6, "type": "[1,3] hydrogen shift"}, {"product": "C[C@@]1(CCl)CC[C@@H]1Br", "barrier": 96.1, "reaction_energy": -0.2, "error": 0.6}]}
{"reactant": "CCC(C)(O)N1CC1=C=O", "reactions_kcal_mol": [{"product": "CCC(C)=O.O=CC1=NC1", "barrier": 38.2, "reaction_energy": 5.0, "error": 0.7}, {"product": "C/C=C(\\C)N1CC1=C=O.O", "barrier": 77.1, "reaction_energy": 18.8, "error": 0.7, "type": "loss of water"}, {"product": "C.CCC(=O)N1CC1=C=O", "barrier": 87.3, "reaction_energy": 6.6, "error": 0.7, "type": "loss of methane"}]}